Loss of chloride, calculated (gas phase, no zero-point energy; relative to separate molecules; products in contact; closed-shell steps only)

(barrier, reaction energy; kcal/mol)
CN(CBr)C(C)(O)Cl>>C=C(O)[NH+](C)CBr.[Cl-]  77.7 ± 0.6  27.3 ± 0.6
CC(=N)Cl.CNC>>CC#N.C[NH2+]C.[Cl-]  3.5 ± 0.5  -23.4 ± 0.5
NC(N)(O)CCl>>NC1(O)C[NH2+]1.[Cl-]  38.2 ± 0.4  33.9 ± 0.4
CC(=N)Cl.CNC>>C=C=N.C[NH2+]C.[Cl-]  41.5 ± 0.5  9.6 ± 0.5
FC1(OCl)CCCN1S>>O=C(F)CCCN=[SH+].[Cl-]  32.8 ± 2.1  22.7 ± 2.1